Easiest reactions found, calculated (gas phase, electronic energies; products apart; closed-shell steps only; ±3 kJ/mol)

Reactions of CC(=O)C/N=C\Cc1ccccc1
→ C[C@@H]1C=N[C@@H](Cc2ccccc2)O1: barrier 235 kJ/mol   reaction energy -30 kJ/mol


Reactions of COC(=O)C/N=C/C(F)F
→ CO/C([O-])=C/[NH+]=C/C(F)F: barrier 274 kJ/mol   reaction energy 61 kJ/mol  ([1,2] hydrogen shift)
→ CO/C(O)=C\N=C\C(F)F: barrier 281 kJ/mol   reaction energy 82 kJ/mol  ([1,3] hydrogen shift)
→ CO[C@@H]1C=N[C@H](C(F)F)O1: barrier 299 kJ/mol   reaction energy 41 kJ/mol
→ COC(=O)CNC=C(F)F: barrier 308 kJ/mol   reaction energy 36 kJ/mol  ([1,3] hydrogen shift)
→ CO.O=C=C/N=C/C(F)F: barrier 314 kJ/mol   reaction energy 165 kJ/mol  (loss of methanol)
→ COC(=O)/C=N\C=C\F.F: barrier 368 kJ/mol   reaction energy 75 kJ/mol  (loss of hydrogen fluoride)
→ COC(=O)/C=N/C=C/F.F: barrier 374 kJ/mol   reaction energy 71 kJ/mol  (loss of hydrogen fluoride)
→ C=O.O[C]C/N=C/C(F)F: barrier 445 kJ/mol   reaction energy 350 kJ/mol  (loss of formaldehyde)